Substituent effects on [R]CC(=O)OC(C)=O with phosphaethene (addition), calculated (gas phase, no zero-point energy; relative to separate molecules; lowest routes found; ±4 kJ/mol)

R = cyclobutyl: C=P.CC(=O)OC(=O)CC1CCC1 → C=C(OPC)OC(=O)CC1CCC1

R,barrier relative to R = H / kJ/mol,reaction energy / kJ/mol
cyclopropyl,6,-60
ethynyl,14,-53
acetyl,15,-54
trifluoromethoxy,11,-55
dihydroxyboryl,22,-66
carbamoyl,21,-58
aminomethyl,11,-57
propargyl,10,-61
methyl,12,-58
H,0,-64
cyclobutyl,10,-60
methylthio,13,-57
(R = H: 111 kJ/mol)